Calculated reaction energies (gas phase, no zero-point energy; reactants and products apart; from a machine-learned potential, ±3 kJ/mol)

product, reaction energy (kJ/mol)

CN.O=C(Cl)CCO
CNC(O)(Cl)CCO	-32  (addition)

C=CCCC(=O)Cl.O=CO
C=CCCC(O)(Cl)OC=O	-9  (addition)
C=CCCC(=O)OC=O.Cl	16
O=COCCCCC(=O)Cl	-66  (addition)
C=CC/C=C(/Cl)OC(O)O	87  (addition)
O=C(Cl)C/C=C\CC(O)O	-10  (addition)
CC(CCC(=O)Cl)OC=O	-81  (addition)